Calculated reactions (gas phase, no zero-point energy; products apart; machine-learned potential, ±2 kJ/mol)

BN(C)[CH:1]([Cl:2])[CH2:3]C>>BN(C)/[CH:1]=[CH:3]\C.[ClH:2]
broken C1–Cl2, C3–H4; formed Cl2–H4
barrier 190 kJ/mol, energy change 86 kJ/mol

CN(C(Cl)C[CH3:2])[BH2:1]>>CN1C(Cl)C[CH2:2][BH:1]1.[H:3][H:4]
broken B1–H3, C2–H4; formed B1–C2, H3–H4
barrier 234 kJ/mol, energy change 41 kJ/mol

CC[CH:3](Cl)[N:2](C)[BH2:1]>>CC[CH2:3]Cl.C[N:2]=[BH:1]
broken B1–H4, N2–C3; formed C3–H4
barrier 362 kJ/mol, energy change 86 kJ/mol

B[N:1]([CH3:2])[CH:3](CC)[Cl:4]>>B/[N:1]=[CH:3]\CC.[CH3:2][Cl:4]
broken N1–C2, C3–Cl4; formed C2–Cl4
barrier 418 kJ/mol, energy change 102 kJ/mol

B[N:1](C)[CH:2](Cl)[CH2:3]C>>B[NH:1]C.C/[CH:3]=[CH:2]\Cl
broken N1–C2, C3–H4; formed N1–H4
barrier 442 kJ/mol, energy change 91 kJ/mol